Isomers, calculated energies in kcal/mol (gas phase, no zero-point energy; best shapes found; from a machine-learned potential, ±0.7 kcal/mol)

isomer,energy
CO[C@]1(C)NC(=O)[C@@H]1OS,0.0
C[C@]1(N)OC[C@@]1(C=O)OS,8.8
COC(C)(N)C(=C=O)OS,22.3
COC1(C)NC(O)=C1OS,29.1
COC(C)(N)/C(C=O)=[O+]/[S-],34.8